Loss of hydrogen fluoride: 15 computed examples (gas phase, electronic energies; products apart; closed-shell steps only)

reaction energy in kJ/mol
- CN(C)C(N)F → CN(C)C=N.F: 32 ± 2
- CC1(F)CCN=CN1 → CC1=CCN=CN1.F: 77 ± 2
- CC1(F)CCN=CN1 → C=C1CCN=CN1.F: 79 ± 2
- NNC(O)(F)CO → F.N/N=C(/O)CO: 55 ± 2
- COC[C@]1(F)N=C(C)N[C@H]1C → COCC1=NC(C)=NC1C.F: 48 ± 3
- O=CC/C=C\CF → C=C/C=C/C=O.F: 16 ± 2
- C[C@@H](F)[C@]1(O)C[C@@]1(C)[C@H](C)O → C=C[C@]1(O)C[C@@]1(C)[C@H](C)O.F: 73 ± 3
- CC1=CCOC1CF → C=C1OCC=C1C.F: 10 ± 2
- COCN(C)CCF → C=CN(C)COC.F: 22 ± 2
- CP(C)COCOCCF → C=COCOCP(C)C.F: 45 ± 3
- C=CC(C=O)C(F)(F)F → C=CC(C=O)=C(F)F.F: 94 ± 3
- C#CC(C=O)/C=C/CF → C#C/C(C=O)=C\C=C.F: 1 ± 3
- FC(F)COCOCCl → F.F/C=C/OCOCCl: 95 ± 3
- C=CC(C=O)/C=C/C(F)F → C=CC(C=O)C=C=CF.F: 146 ± 3
- CC(F)BO → C/C=B/O.F: 153 ± 1